Computed barriers and reaction energies (gas phase, electronic energies; reactants and products apart; closed-shell steps only; from a machine-learned potential)

NC[C@:2]([C@@H](CBr)OCBr)([CH3:1])[F:3] → NC[C:2](C(CBr)OCBr)=[CH2:1].[FH:3] (loss of hydrogen fluoride): broken C1–H4, C2–F3; formed F3–H4; ΔE 69 ± 3 kJ/mol, activation energy 246 ± 3 kJ/mol

C[C@:1]([C@@H](CBr)OCBr)([F:2])[CH2:3]N → C/[C:1](C(CBr)OCBr)=[CH:3]/N.[FH:2] (loss of hydrogen fluoride): broken C1–F2, C3–H4; formed F2–H4; ΔE 40 ± 3 kJ/mol, activation energy 248 ± 3 kJ/mol

C[C@](F)(CN)[C@@H:1]([CH2:2]Br)[O:3]CBr → BrC[OH:3].CC(F)(CN)/[CH:1]=[CH:2]/Br (fragmentation): broken C1–O3, C2–H4; formed O3–H4; ΔE 80 ± 3 kJ/mol, activation energy 305 ± 3 kJ/mol

C[C@@:1](F)([C@@H](CBr)OCBr)[CH2:2][NH2:3] → C[C@@H:1](F)[C@@H](CBr)OCBr.[CH2:2]=[NH:3] (fragmentation): broken C1–C2, N3–H4; formed C1–H4; ΔE 107 ± 3 kJ/mol, activation energy 487 ± 3 kJ/mol

FC(F)S[CH:4]=[CH2:3].FC1=[CH:1]ON[CH2:2]1 → FC1=[CH:2]NO[C@H:1]1[C@H:4](SC(F)F)[CH3:3] (addition): broken C2–H5; formed C1–C4, H5–C3; ΔE -121 ± 4 kJ/mol, activation energy 155 ± 4 kJ/mol

FC(F)S[CH:4]=[CH2:3].FC1=[CH:1]ON[CH2:2]1 → FC1=[CH:2]NO[C@@H:1]1[C@H:4](SC(F)F)[CH3:3] (addition): broken C2–H5; formed C1–C4, H5–C3; ΔE -119 ± 4 kJ/mol, activation energy 156 ± 4 kJ/mol

C[N:3](C)[C:1](O)(CC(F)F)[OH:2] → C[NH:3]C.O[C:1](CC(F)F)=[O:2] (loss of dimethylamine): broken C1–N3, O2–H4; formed N3–H4; ΔE 3 ± 3 kJ/mol, activation energy 139 ± 3 kJ/mol

CN(C)[C:1](CC(F)F)([OH:2])[OH:3] → CN(C)[C:1](CC(F)F)=[O:2].[OH2:3] (loss of water): broken C1–O3, O2–H4; formed O3–H4; ΔE -22 ± 3 kJ/mol, activation energy 170 ± 3 kJ/mol

CN(C)[C:1](O)([OH:2])[CH2:3]C(F)F → CN(C)/[C:1](O)=[CH:3]/C(F)F.[OH2:2] (loss of water): broken C1–O2, C3–H4; formed O2–H4; ΔE 64 ± 3 kJ/mol, activation energy 196 ± 3 kJ/mol

CN(C)[C:1](O)([OH:2])[CH2:3]C(F)F → CN(C)[C:1](O)=[O:2].FC(F)[CH3:3] (fragmentation): broken C1–C3, O2–H4; formed C3–H4; ΔE -56 ± 3 kJ/mol, activation energy 246 ± 3 kJ/mol

C[N:3](C)[C:1](O)(O)[CH2:2]C(F)F → C[NH:3]C.O[C:1](O)=[CH:2]C(F)F (loss of dimethylamine): broken C1–N3, C2–H4; formed N3–H4; ΔE 104 ± 3 kJ/mol, activation energy 261 ± 3 kJ/mol

C[N:3]([C:1](O)(CC(F)F)[OH:2])[CH3:4] → C/[N:3]=[C:1](/O)CC(F)F.[OH:2][CH3:4] (loss of methanol): broken C1–O2, N3–C4; formed O2–C4; ΔE 66 ± 3 kJ/mol, activation energy 396 ± 3 kJ/mol

C[C:1](c1ccccc1)([OH:2])[OH:3] → C[C:1](c1ccccc1)=[O:2].[OH2:3] (loss of water): broken C1–O3, O2–H4; formed O3–H4; ΔE 23 ± 2 kJ/mol, activation energy 184 ± 2 kJ/mol

O[C:1](c1ccccc1)([OH:2])[CH3:3] → O[C:1](c1ccccc1)=[CH2:3].[OH2:2] (loss of water): broken C1–O2, C3–H4; formed O2–H4; ΔE 75 ± 2 kJ/mol, activation energy 293 ± 2 kJ/mol

C[C:1](O)([OH:2])[c:3]1ccccc1 → C[C:1](O)=[O:2].c1cc[cH:3]cc1 (loss of acetic acid): broken C1–C3, O2–H4; formed C3–H4; ΔE -4 ± 2 kJ/mol, activation energy 325 ± 2 kJ/mol

O[C:1](c1ccccc1)([OH:2])[CH3:3] → O[C:1](c1ccccc1)=[O:2].[CH4:3] (loss of methane): broken C1–C3, O2–H4; formed C3–H4; ΔE -23 ± 2 kJ/mol, activation energy 334 ± 2 kJ/mol

NCC(=[CH2:1])[SiH:2]1C[CH2:3]1 → NCC1=[SiH:2]C[CH2:3][CH2:1]1 ([1,3] shift of a group): broken Si2–C3; formed C1–C3; ΔE -9 ± 2 kJ/mol, activation energy 235 ± 2 kJ/mol

NCC(=[CH2:1])[SiH:2]1C[CH2:3]1 → NCC1=[CH:1][SiH:2]1C[CH3:3] (rearrangement): broken C1–H4, Si2–C3; formed C1–Si2, C3–H4; ΔE 10 ± 2 kJ/mol, activation energy 314 ± 9 kJ/mol

C=[C:1]([SiH]1CC1)[CH2:2][NH2:3] → C=[CH:1][SiH]1CC1.[CH2:2]=[NH:3] (fragmentation): broken C1–C2, N3–H4; formed C1–H4; ΔE 101 ± 2 kJ/mol, activation energy 319 ± 9 kJ/mol

NCC(=[CH2:1])[SiH:2]1[CH2:3][CH2:4]1 → NC/C([CH3:1])=[SiH:2]/[CH:4]=[CH2:3] (rearrangement): broken Si2–C3, C4–H5; formed C1–H5; ΔE 41 ± 2 kJ/mol, activation energy 332 ± 2 kJ/mol

C=C([CH2:1]N)[SiH:2]1C[CH2:3]1 → C=C1[C@@H:1](N)[Si@@H:2]1C[CH3:3] (rearrangement): broken C1–H4, Si2–C3; formed C1–Si2, C3–H4; ΔE 45 ± 2 kJ/mol, activation energy 354 ± 3 kJ/mol

C1C[SiH]1[C:2](=[CH2:1])[CH2:3][NH2:4] → C1C[SiH]1[C:2]1([NH2:4])[CH2:1][CH2:3]1 (rearrangement): broken C3–N4; formed C1–C3, C2–N4; ΔE 26 ± 2 kJ/mol, activation energy 390 ± 9 kJ/mol

N#CC[C:1](O)([OH:2])[CH2:3]C#[CH:4] → C(=[CH2:3])=[CH2:4].N#CC[C:1](O)=[O:2] (fragmentation): broken C1–C3, O2–H5; formed C4–H5; ΔE 15 ± 3 kJ/mol, activation energy 177 ± 3 kJ/mol

C#CC[C:1](CC#N)([OH:2])[OH:3] → C#CC[C:1](CC#N)=[O:3].[OH2:2] (loss of water): broken C1–O2, O3–H4; formed O2–H4; ΔE 49 ± 3 kJ/mol, activation energy 192 ± 3 kJ/mol

C#CC[C:1](O)([OH:2])[CH2:3]C#[N:4] → C#CC[C:1](O)=[O:2].C(=[CH2:3])=[NH:4] (fragmentation): broken C1–C3, O2–H5; formed N4–H5; ΔE 116 ± 3 kJ/mol, activation energy 198 ± 3 kJ/mol